Calculated relative energies of isomers, kJ/mol (gas phase, electronic energies; best shapes found; from a machine-learned potential, ±3 kJ/mol)

C/C=C(\Cl)C#CC(C)Cl < C=C(Cl)C#CC(Cl)CC < CCC(Cl)=C=C=C(C)Cl < CC(Cl)C#CC1(Cl)CC1 < CC[C@@]1(Cl)C#C[C@@]1(C)Cl
0, 12, 28, 47, 322

CC(C)(C)CC(=O)CCF < CC(C)(C)C/C(O)=C/CF < CC(C)(C)/C=C(\O)CCF
0, 39, 44